Computed activation energies (electronic energies, gas phase; machine-learned potential, ±0.8 kcal/mol)

O=C(Cl)C(=O)C1CN(O)CS1

| product | barrier (kcal/mol) |
|---|---|
| O=C(Cl)/C(O)=C/CN(O)C=S | 43.5 |
| O=C(Cl)C(=O)C1C[NH+]([O-])CS1 | 51.9 |
| O.O=C(Cl)C(=O)C1CN=CS1 | 58.1 |
| [O-]/C(C1=[S+]CN(O)C1)=C(/O)Cl | 67.3 |
| O=C(Cl)/C(O)=C1/CN(O)CS1 | 78.0 |
| CSC(CN=O)C(=O)C(=O)Cl | 107.1 |
| CC(SCN=O)C(=O)C(=O)Cl | 111.3 |